Partners for CS(=O)(=O)CS(=O)(=O)Cl: lowest computed barriers found (gas phase, electronic energies; relative to separate molecules; products apart, ions in contact; ±0.9 kcal/mol)

| partner | products | barrier (kcal/mol) | reaction energy (kcal/mol) |
|---|---|---|---|
| hydroxyborane | CS(=O)(=O)C[SH](=O)(Cl)OBO | 32.2 | -5.8 |
| pyrrole | C1=CC[NH+]=C1.CS(=O)([O-])=CS(=O)(=O)Cl | 25.9 | 20.1 |
| nitrone | CN(CCl)OS(=O)(=O)CS(C)(=O)=O | 32.3 | -23.5 |
| trimethylamine | CN(C)CCl.CS(=O)(=O)C[SH](=O)=O | 44.4 | 0.6 |
| hydrogen bromide | CS(=O)(=O)CS(=O)(O)(Cl)Br | 33.9 | 33.3 |
| hydrazine | CS(=O)(=O)CS(=O)(=O)NN.Cl | 26.8 | -9.7 |